Computed barriers and reaction energies (gas phase, no zero-point energy; relative to separate molecules; machine-learned potential)

BrCNC1=[CH:1][NH:2]1.C[C:3](Cl)=[C:4]=CN → C[C@@H:3](Cl)/[C:4](=C/N)[C@@H:1]1C(NCBr)=[N:2]1 (addition): broken N2–H5; formed C1–C4, H5–C3; Ea = 0.10 ± 0.04 eV, ΔE = -3.63 ± 0.04 eV

BrCNC1=[CH:1][NH:2]1.CC(Cl)=[C:3]=[CH:4]N → C/C(Cl)=[C:3](/[CH:1]1C(NCBr)=[N:2]1)[CH2:4]N (addition): broken N2–H5; formed C1–C3, H5–C4; Ea = 0.16 ± 0.04 eV, ΔE = -3.39 ± 0.04 eV

BrCNC1=[CH:1][NH:2]1.CC(Cl)=[C:3]=CN → C/C(Cl)=[C:3](C=[NH2+])\[CH:1]=C(/NCBr)[NH-:2] (two become one): broken C1–N2; formed C1–C3; Ea = 0.21 ± 0.04 eV, ΔE = -2.98 ± 0.09 eV

BrCN[C:1]1=C[NH:2]1.CC(Cl)=[C:3]=[CH:4]N → C/C(Cl)=[CH:3]\[C@H:4](N)[C@@:1]1(NCBr)C=[N:2]1 (addition): broken N2–H5; formed C1–C4, H5–C3; Ea = 0.76 ± 0.04 eV, ΔE = -3.05 ± 0.04 eV